Computed reactions, easiest found (gas phase, no zero-point energy; relative to separate molecules; from a machine-learned potential)

reaction, reaction energy, barrier (kcal/mol)
C/N=C(/Cl)C#N.O=c1ncoo1 -> C=N[C@](Cl)(C#N)[C@@H]1NC(=O)OO1 | -9.2 ± 0.8 | 42.2 ± 0.8
C/N=C(/Cl)C#N.O=c1ncoo1 -> C=N[C@](Cl)(C#N)[C@@]1(O)N=COO1 | 6.5 ± 0.8 | 49.1 ± 0.8
C/N=C(/Cl)C#N.O=c1ncoo1 -> C=N[C@](Cl)(C#N)O[C@H]1N=COO1 | 15.8 ± 0.8 | 61.9 ± 0.8
C/N=C(/Cl)C#N.O=c1ncoo1 -> C/N=C(/Cl)C1=NC2N=C(OO2)O1 | 69.4 ± 0.8 | 71.3 ± 0.8
C/N=C(/Cl)C#N.O=c1ncoo1 -> CN(C(Cl)=C=N)c1nc(=O)oo1 | -1.2 ± 0.8 | 83.5 ± 2.2